Calculated reaction energies (electronic energies, gas phase; relative to separate molecules; closed-shell steps only; ±0.03 eV)

C=CCC(=O)O.CN(C)C

| product | reaction energy (eV) | kind |
|---|---|---|
| CCC(CC(=O)O)N(C)C | -1.10 |  |